[2+2] cycloaddition, calculated (electronic energies, gas phase; relative to separate molecules; closed-shell steps only)

(reaction energy, barrier; kJ/mol)
- C=P(C)(C)C.FC(F)(F)C1=CCC1 → CP1(C)(C)CC2(C(F)(F)F)CCC21: -71 ± 4, 97 ± 4
- C=P(C)(C)C.FC(F)C1=CCC1 → CP1(C)(C)CC2(C(F)F)CCC21: -65 ± 4, 102 ± 4
- C#CCC1=CCC1.C=P(C)(C)C → CP1(C)(C)CC=C1CC1=CCC1: -110 ± 4, 106 ± 4
- C=P(C)(C)C.FC1=CCC1 → CP1(C)(C)CC2CCC21F: -55 ± 3, 127 ± 3
- C#N.C1=CCC1 → C1=N[C@@H]2CC[C@H]12: -13 ± 2, 269 ± 9
- C1=CCC1.C=CO → O[C@@H]1C[C@@H]2CC[C@@H]21: -92 ± 1, 290 ± 1